Computed reactions and their energies (gas phase, no zero-point energy; products apart; ±0.6 kcal/mol)

CC[C@H](O)O[C@@H](S)CC
* CCC(O)O.CCC=S, ΔE = 16.8 kcal/mol
* CCC(O)S.CCC=O, ΔE = 13.9 kcal/mol
* C/C=C\OC(O)CC.S, ΔE = 22.5 kcal/mol
* C/C=C/OC(S)CC.O, ΔE = 21.3 kcal/mol
* CC.CCC(O)OC=S, ΔE = 16.8 kcal/mol
* CC.CCC(S)OC=O, ΔE = 4.7 kcal/mol